Calculated reactions, lowest barriers found (gas phase, electronic energies; products apart; ±0.4 kcal/mol)

Reactions of COCC[SiH2]O

| product | barrier (kcal/mol) | reaction energy (kcal/mol) | kind |
|---|---|---|---|
| C=C.CO[SiH2]O | 37.8 | -6.6 | loss of ethylene |
| C=C[SiH2]O.CO | 66.5 | 19.8 | loss of methanol |
| CC[O+](C)[SiH2][O-] | 72.6 | 20.4 |  |
| CCOC.O=[SiH2] | 73.1 | 46.6 |  |
| O[SiH]1CCOC1.[H][H] | 76.1 | 17.2 | loss of hydrogen |
| COCC=[SiH2].O | 77.5 | 76.5 | loss of water |